Calculated reactions (gas phase, no zero-point energy; ±0.6 kcal/mol)

reactant: B/C(N(C)S[CH3:2])=[CH:1]/Br
product: [BH2-]=C(N(C)[S+]=[CH2:2])[CH2:1]Br
bonds: broken C2-H3; formed C1-H3
barrier: 36.4 kcal/mol

reactant: B/C(=C/Br)[N:1](C)[S:2][CH3:3]
product: B/C(=C/Br)[NH:1]C.[S:2]=[CH2:3]
bonds: broken N1-S2, C3-H4; formed N1-H4
barrier: 55.3 kcal/mol

reactant: B/[C:1](N(C)S[CH3:3])=[CH:2]/Br
product: B[C@H:1]1N(C)S[CH2:3][C@H:2]1Br
bonds: broken C3-H4; formed C1-H4, C2-C3
barrier: 86.2 kcal/mol


reactant: N[C:1](N(O)C1=CC1)([OH:2])[F:3]
product: N[C:1](N(O)C1=CC1)=[O:2].[FH:3]
bonds: broken C1-F3, O2-H4; formed F3-H4
barrier: 24.9 kcal/mol

reactant: N[C:1](F)([OH:2])[N:3]([OH:4])[C:5]1=C[CH2:6]1
product: C([C:5]#[N:3])=[CH2:6].N[C:1](F)=[O:2].[OH2:4]
bonds: broken C1-N3, O2-H7, N3-O4, C5-C6; formed O4-H7
barrier: 32.8 kcal/mol

reactant: ON(C1=CC1)[C:2](O)([NH2:1])[F:3]
product: ON(C1=CC1)[C:2](O)=[NH:1].[FH:3]
bonds: broken N1-H4, C2-F3; formed F3-H4
barrier: 37.0 kcal/mol

reactant: O[C:2](F)([NH2:1])[N:3](O)C1=[CH:4]C1
product: O[C:2](F)=[NH:1].O[N:3]=C1C[CH2:4]1
bonds: broken N1-H5, C2-N3; formed C4-H5
barrier: 41.6 kcal/mol